Computed barriers and reaction energies (electronic energies, gas phase; reactants and products apart; closed-shell steps only; ±0.8 kcal/mol)

CC1=C[C@H](C)C[C@@H]1[NH:1][CH2:2][NH2:3]>>CC1=C[C@H](C)C[C@@H]1[N:1]=[CH2:2].[NH3:3]
broken N1–H4, C2–N3; formed N3–H4
ΔE 12 kcal/mol   Ea = 68 kcal/mol

C[C@H]1[CH:2]=[C:1](C)[C@@H](NCN)[CH2:3]1>>C[C@H]1[CH2:2][C@@:1]2(C)[C@@H](NCN)[C@@H:3]12
broken C3–H4; formed C1–C3, C2–H4
ΔE 31 kcal/mol   Ea = 92 kcal/mol

CC1=C[C@H](C)[CH2:1][C@@H:2]1[NH:3]CN>>CC(=C/C(C)[CH3:1])/[CH:2]=[N:3]/CN
broken C1–C2, N3–H4; formed C1–H4
ΔE 10 kcal/mol   Ea = 97 kcal/mol


O=C1[CH:3]=N[PH:4]1.OC(F)[C:1]1=[N:2]C1>>O=C1[C@H:3]([N:2]2C[C@H:1]2[C@H](O)F)N=[P:4]1
broken P4–H5; formed C1–H5, N2–C3
ΔE -33 kcal/mol   Ea = 17 kcal/mol

C1=N[PH:4]C1=[O:3].OC(F)[C:1]1=[N:2]C1>>O[C@H](F)[C@:1]1([O:3]C2=CN=[P:4]2)C[NH:2]1
broken P4–H5; formed C1–O3, N2–H5
ΔE 0 kcal/mol   Ea = 31 kcal/mol

N1=[CH:5][C:4](=[O:3])[PH:6]1.OC(F)[C:1]1=N[CH2:2]1>>OC(F)[C:1]1([C:4]2([OH:3])[CH:5]3N=[PH:6]23)N=[CH:2]1
broken C2–H7; formed C1–C4, H7–O3, C5–P6
ΔE -15 kcal/mol   Ea = 40 kcal/mol

C1=NP[C:3]1=[O:2].FC(C1=NC1)[OH:1]>>F[C@H](C1=NC1)[O:1][C@@:3]1([OH:2])C=NP1
broken O1–H4; formed O1–C3, H4–O2
ΔE -5 kcal/mol   Ea = 42 kcal/mol


C/C(=C/[CH2:2][Br:3])[SH:1].NC=[C:4]=[C:5]=O>>CC(C=[CH2:2])=[S:1].N/C=[CH:4]\[C:5](=O)[Br:3]
broken S1–H6, C2–Br3; formed Br3–C5, H6–C4
ΔE -26 kcal/mol   Ea = 8 kcal/mol

C/C([SH:1])=[CH:2]/CBr.NC=C=[C:3]=[O:4]>>CC(=[S:1])[CH:2](CBr)[C:3](=C=CN)[OH:4]
broken S1–H5; formed C2–C3, H5–O4
ΔE -6 kcal/mol   Ea = 28 kcal/mol

C/[C:1](S)=[CH:2]/CBr.O=C=[C:4]=C[NH2:3]>>C[C@H:1](S)[C@@H:2](CBr)[C:4](=C=O)C=[NH:3]
broken N3–H5; formed C1–H5, C2–C4
ΔE -29 kcal/mol   Ea = 31 kcal/mol

C/[C:1](S)=C/[CH2:2]Br.N[CH:3]=[C:4]=C=O>>C[C@:1](S)(/C=[CH:2]/Br)[C@@H:3](N)[CH:4]=C=O
broken C2–H5; formed C1–C3, H5–C4
ΔE -17 kcal/mol   Ea = 34 kcal/mol

C/[C:1](S)=[CH:2]/CBr.N[CH:3]=C=[C:4]=O>>C[C:1](S)([CH2:2]CBr)[C:4](=O)C#[C:3]N
broken C3–H5; formed C1–C4, C2–H5
ΔE -13 kcal/mol   Ea = 34 kcal/mol


CC/C(=C(\Cl)[CH:2](Cl)[Cl:3])[CH3:1]>>CCC(/C(Cl)=[CH:2]/Cl)=[CH2:1].[ClH:3]
broken C1–H4, C2–Cl3; formed Cl3–H4
ΔE 15 kcal/mol   Ea = 40 kcal/mol